Calculated barriers (gas phase, no zero-point energy; relative to separate molecules; closed-shell steps only; machine-learned potential)

reaction, barrier (kcal/mol)
CC1(P)OC1=O.OC1(O)OO1 -> CC1([PH2]=O)OC1=O.O=C(O)O | 35.0 ± 2.2
C1=CSCNO1.CC(S)C(N)=O -> C[C@@H](S)C(=N)O[C@@H]1CSCNO1 | 51.3 ± 0.8
C1=CSCNO1.CC(S)C(N)=O -> C[C@@H](S)C(=N)O[C@H]1CSCNO1 | 52.3 ± 0.8
CC(C)N=C=CN -> C=CC.N#CCN | 37.0 ± 0.6
CC(C)N=C=CN -> CC(C)N[C]C=N | 43.6 ± 0.5
CC(C)N=C=CN -> CC(C)/N=C/C=N | 51.4 ± 0.5
[N-]=[N+]=CCC(=O)O.c1ccncc1 -> O=C(O)C[C@@H]1N=N[C@H]2C=NC=C[C@H]21 | 22.7 ± 0.9
[N-]=[N+]=CCC(=O)O.c1ccncc1 -> O=C(O)C[C@@H]1N=N[C@H]2C=CN=C[C@H]21 | 23.9 ± 0.9
[N-]=[N+]=CCC(=O)O.c1ccncc1 -> O=C(O)C[C@@H]1N=N[C@@H]2C=CN=C[C@H]12 | 27.0 ± 0.9
C=CC1=CCOCC1 -> C1=C2CCOCC2C1 | 47.4 ± 0.3
C=CC1=CCOCC1 -> C=CC(=C)C=C.C=O | 53.3 ± 0.3
C=CC1=CCOCC1 -> C=CC(C=C)=CCO | 75.2 ± 0.3
C=CC1=CCOCC1 -> C/C=C1\C=COCC1 | 75.7 ± 0.5
NO.[N-]=[N+]=CC1CC1 -> N/N=N\C(O)C1CC1 | 40.6 ± 0.6